Easiest reactions found, calculated (electronic energies, gas phase; products apart)

reaction, reaction energy, barrier (eV)
C=C1SPC12CO2 -> C=C1SC12COP2 | 0.13 ± 0.02 | 2.14 ± 0.02
C=C1SPC12CO2 -> C=C1SPCC1=O | -1.84 ± 0.02 | 2.17 ± 0.09
C=C1SPC12CO2 -> C=C1SP=C1CO | -0.85 ± 0.02 | 2.21 ± 0.02
C=C1SPC12CO2 -> S=C1CPC12CO2 | 0.43 ± 0.02 | 2.59 ± 0.09
ClC#CSC1=NC2(CO2)CS1 -> OCc1csc(SC#CCl)n1 | -1.05 ± 0.03 | 2.10 ± 0.04
ClC#CSC1=NC2(CO2)CS1 -> O=CC1CSC(SC#CCl)=N1 | -0.78 ± 0.03 | 2.23 ± 0.09
ClC#CSC1=NC2(CO2)CS1 -> O=CC1=NC(SC#CCl)SC1 | -0.74 ± 0.03 | 4.96 ± 0.04
CC(=N)/C(C)=N/CN -> C=NC(=C)C(C)=N.N | 0.86 ± 0.02 | 1.99 ± 0.02
CC(=N)/C(C)=N/CN -> C.C/C(C#N)=N\CN | 0.48 ± 0.02 | 4.50 ± 0.03
CC(=N)/C(C)=N/CN -> C/C=N\CN.CC#N | 0.52 ± 0.02 | 4.60 ± 0.09
B/C=C1\ON(C)C(S)N1C -> B/C=C1\O[NH+](C)C([S-])N1C | 0.73 ± 0.03 | 1.29 ± 0.03
B/C=C1\ON(C)C(S)N1C -> B/C=C1\ON(C)C([S-])[NH+]1C | 1.29 ± 0.03 | 1.65 ± 0.03
B/C=C1\ON(C)C(S)N1C -> BCC1=[N+](C)C([S-])N(C)O1 | 0.76 ± 0.03 | 1.69 ± 0.03
B/C=C1\ON(C)C(S)N1C -> BCC(=O)N(C)C(S)N=C | -1.22 ± 0.03 | 1.85 ± 0.03